Isomers by computed energy, kcal/mol (gas phase, electronic energies; best shapes found; machine-learned potential, ±0.5 kcal/mol)

isomer,energy
C1=NC2(CC2)SC1,0.0
C=C(C)/N=C/C=S,6.5
S/C=C/N=C1CC1,30.4
S=CCN=C1CC1,34.1